Calculated reactions (gas phase, no zero-point energy; relative to separate molecules; ±0.8 kcal/mol)

{
 "reactant": "C=C(S)B(C)O.CNC=C1CC1",
 "reactions_kcal_mol": [
  {
   "product": "C=C(SC1(CNC)CC1)B(C)O",
   "barrier": 48.5,
   "type": "addition"
  }
 ]
}